[R]c1ccccn1 with hydrogen bromide (addition): computed barriers for 12 substituents R (electronic energies, gas phase; relative to separate molecules; lowest routes found; ±0.8 kcal/mol)

R = chloro: Br.Clc1ccccn1 → ClC1=NC(Br)C=CC1

| R | barrier (kcal/mol) | reaction energy (kcal/mol) |
|---|---|---|
| amino | 26.1 | 7.7 |
| methoxy | 29.5 | 6.3 |
| dimethylphosphino | 34.5 | 10.8 |
| chloro | 35.7 | 10.2 |
| bromo | 35.8 | 10.1 |
| fluoro | 35.9 | 9.1 |
| methylsulfinyl | 36.1 | 12.6 |
| dihydroxyboryl | 36.4 | 13.5 |
| difluoromethyl | 37.3 | 11.7 |
| carbamoyl | 37.3 | 12.9 |
| trifluoromethyl | 39.0 | 13.2 |
| cyano | 39.2 | 14.0 |